Loss of methanethiol: 9 computed examples (gas phase, no zero-point energy; closed-shell steps only; ±0.6 kcal/mol)

barrier in kcal/mol
COC(C)(O)SC → COC(C)=O.CS: 34.6
COC(O)(CC1CC1)SC → COC(=O)CC1CC1.CS: 35.0
COC(O)(CCF)SC → COC(=O)CCF.CS: 37.2
C=C1CCNC1SC → C=C1C=NCC1.CS: 41.7
COC(O)(CCF)SC → CO/C(O)=C\CF.CS: 50.0
COC(O)(CC1CC1)SC → CO/C(O)=C\C1CC1.CS: 50.4
CSC(CF)ON → CS.NO/C=C/F: 66.5
COC(O)(CS)c1ccc(F)cc1 → COC(=O)c1ccc(F)cc1.CS: 79.0
COC(O)(CS)S(C)(=O)=O → COC(=O)S(C)(=O)=O.CS: 81.0